Isomers, calculated energies in kcal/mol (gas phase, no zero-point energy; best shapes found; from a machine-learned potential, ±0.5 kcal/mol)

isomer,energy
C=C1CSC1(C)C,0.0
C[C@@]12CS[C@]1(C)C2,7.8
CC1(C)CC12CS2,12.3
C#CC(C)(C)SC,17.7

isomer,energy
CCC1=CC(Br)CCO1,0.0
CC/C=C/C(Br)CC=O,11.2
C=COC(/C=C/Br)CC,29.9